Isomers by computed energy, kJ/mol (gas phase, no zero-point energy; best shapes found; from a machine-learned potential, ±1.7 kJ/mol)

C=C(C)C1CC(=O)OC1=O  0
O=C1CC(C2CC2)C(=O)O1  33
O=C1O[C@]2(O)C[C@H]1[C@H]1C[C@H]12  80
O=C1CC(C2CC2)=C(O)O1  117
O=C1OC(O)=CC1C1CC1  125
O=C=C(CC(=O)O)C1CC1  134
O=C=CC(C(=O)O)C1CC1  138